Loss of formaldehyde, calculated barrier (electronic energies, gas phase; closed-shell steps only; machine-learned potential)

barrier in kcal/mol
- CCC(=O)CN(Cl)CO → C=O.CCC1(O)CN1Cl: 42.5 ± 0.6
- C/C=C(\N)N(C=O)OC → C/C=C(N)/N=C/O.C=O: 48.6 ± 0.6
- CN(CO)OC(N)O → C=O.CNOC(N)O: 50.7 ± 0.6
- COC(=N)C(=S)Cl → C=O.N=C=C(S)Cl: 62.2 ± 0.5
- COC(C#N)(CO)ON → C=O.COC(=C=N)ON: 62.2 ± 0.6
- COCC1=NNS1 → C=C1NNS1.C=O: 62.9 ± 0.5
- CCSCOC(C)C → C=O.CCSC(C)C: 69.8 ± 0.6
- C=C1OC[C@@H](CO)[C@@H]1C → C=C1OCCC1C.C=O: 95.2 ± 0.4
- OCCC=C(O)O → C=O.CC=C(O)O: 95.3 ± 0.3
- COCC(CO)OC → C=O.COCCOC: 102.5 ± 0.3